[1,3] hydrogen shift, calculated reaction energy and barrier (gas phase, electronic energies; closed-shell steps only; from a machine-learned potential, ±0.6 kcal/mol)

reaction energy, barrier in kcal/mol
- C#CCC1CCC(=O)N1 → C#CCC1CC=C(O)N1: 26.3, 77.3
- O=C1CCC(CCl)N1 → OC1=CCC(CCl)N1: 27.0, 78.1
- O=C1CCC(F)N1 → OC1=NC(F)CC1: 13.7, 53.2
- CCCC(=O)SS → CC/C=C(\O)SS: 15.8, 73.9
- CSC(C)C(N)N → CS[C-](C)C(N)[NH3+]: 56.5, 65.3
- CC1(N)C=C(CCl)CC1 → CC1([NH3+])[C-]=C(CCl)CC1: 66.9, 71.5
- C=C(NC(C)C)OC → CO/C(C)=N\C(C)C: -6.8, 55.7
- CC(S)CPCC(=N)N → CC(S)CP/C=C(\[NH-])[NH3+]: 44.4, 71.5
- C=C1NC(O)C=C1OC → COC1=CC(O)N=C1C: -2.9, 72.5
- N#CCC1CCC(=O)N1 → N#CCC1CC=C(O)N1: 25.5, 77.7
- C=CC(=O)[C@@H]1C[C@@H]1[SiH3] → C=C/C(O)=C1\CC1[SiH3]: 19.5, 72.6
- C=C(O)O[Si](C)(Cl)C(=C)C → C=C(C)[Si](C)(Cl)OC(C)=O: -24.9, 50.5
- OC=C=C1CNOC1 → O=C/C=C1/CNOC1: -24.8, 47.7
- C[C@@H](C(=O)Br)[C@]1(N)CN1 → C/C(=C(/O)Br)C1(N)CN1: 16.1, 81.0
- O=C[C@@H](NO)[C@H]([SiH3])Cl → O/C=C(/NO)C([SiH3])Cl: 6.5, 71.9
- C=C=C(CC)C(N)S → C=C=C(CC)C([NH3+])[S-]: 19.5, 33.7
- O=C1CCC(F)N1 → OC1=CCC(F)N1: 26.6, 80.5
- C[Si](C)(C)C1CCC(=O)N1 → C[Si](C)(C)C1CCC(O)=N1: 10.8, 51.2
- C=C(S)C(C)NC → CNC(C)C(C)=S: -2.1, 58.0
- O=C(C/N=C/P)C(Cl)Cl → O/C(=C/N=C/P)C(Cl)Cl: 1.4, 66.1
- O=C1CCCN1 → OC1=NCCC1: 11.6, 51.7
- C/C(=C/S)C1NO1 → C[C@@H](C=S)[C@@H]1NO1: 0.1, 58.6
- S=C1CNCC1S → SC1=C(S)CNC1: 1.5, 66.9
- O=C1CCC(C(F)F)N1 → OC1=NC(C(F)F)CC1: 10.6, 52.2
- C/C=C(\N)N(C)/C=C/N → C/C=C(\N)[NH+](C)/C=[C-]/N: 59.1, 65.7